[3+2] cycloaddition: 7 computed examples (gas phase, electronic energies; relative to the pair in contact; machine-learned potential, ±0.9 kcal/mol)

barrier, reaction energy in kcal/mol
OCc1ccco1.[N-]=[N+]=[N-] → OC[C@]12N=N[N-][C@H]1C=CO2: 38.6, +9.8
Nc1ccc(CO)cc1.[N-]=[N+]=[N-] → N[C@]12C=CC(CO)=C[C@H]1N=N[N-]2: 49.2, +35.5
Nc1ccc(CO)cc1.[N-]=[N+]=[N-] → NC1=CC=C(CO)[C@H]2[N-]N=N[C@@H]12: 38.5, +25.2
CC(=O)CO.[N-]=[N+]=[N-] → CC1(CO)[N-]N=NO1: 28.1, +26.0
OCc1ccco1.[N-]=[N+]=[N-] → OCC1=C[C@H]2N=N[N-][C@H]2O1: 42.1, +15.3
Nc1ccc(CO)cc1.[N-]=[N+]=[N-] → NC1=C[C@H]2[N-]N=N[C@@]2(CO)C=C1: 45.2, +32.0
Nc1ccc(CO)cc1.[N-]=[N+]=[N-] → N[C@]12C=CC(CO)=C[C@H]1[N-]N=N2: 50.7, +35.6